Calculated barriers for different R in [R]CS with furan (addition) (gas phase, no zero-point energy; relative to separate molecules; closed-shell steps only; lowest routes found; ±0.7 kcal/mol)

R = 2-oxopropyl: CC(=O)CCS.c1ccoc1 → CC(=O)CCSC1CC=CO1

barrier, kcal/mol
CP(C)CS.c1ccoc1 → CP(C)CSC1CC=CO1: 51.3
N#CCCS.c1ccoc1 → N#CCCSC1CC=CO1: 48.1
C#CCS.c1ccoc1 → C#CCSC1CC=CO1: 50.1
CC(=O)CCS.c1ccoc1 → CC(=O)CCSC1CC=CO1: 50.6
CC(=O)CS.c1ccoc1 → CC(=O)CSC1CC=CO1: 48.4
CN(C)CS.c1ccoc1 → CN(C)CSC1CC=CO1: 55.2
OCS.c1ccoc1 → OCSC1CC=CO1: 52.5
SCc1ccccc1.c1ccoc1 → C1=COC(SCc2ccccc2)C1: 49.1
CC(C)CS.c1ccoc1 → CC(C)CSC1CC=CO1: 54.5
COCCS.c1ccoc1 → COCCSC1CC=CO1: 51.3
SCS.c1ccoc1 → SCSC1CC=CO1: 51.5